Computed reactions, easiest found (gas phase, no zero-point energy; relative to separate molecules; products in contact; machine-learned potential, ±0.03 eV)

Reactions of N/C=C(/O)F.O=C1OCC1=S

| product | barrier (eV) | reaction energy (eV) |
|---|---|---|
| N[C@H](S[C@@H]1COC1=O)C(=O)F | 0.00 | -2.03 |
| OC1=C([S-])CO1.[NH2+]=CC(=O)F | 0.23 | 0.09 |
| O=C1OCC1SN/C=C(/O)F | 1.42 | -0.61 |
| O/C(F)=C/NC1(O)OCC1=S | 1.61 | -0.08 |